Calculated relative energies of isomers, kJ/mol (electronic energies, gas phase; best shapes found)

C=C/C=C(C=N)\C=N/N < N=C/C(=C\N=N)C1CC1 < C=CCC(=C=NN)C=N < N=CC(=C=NN)C1CC1
0, 69 ± 3, 76 ± 3, 88 ± 3

---

C=C(N)C(=N)/N=C(\C)ON < C=C(/N=C(\N)C(C)=N)ON < C=C(/N=C(\N)C(=C)N)ON
0, 21 ± 3, 42 ± 3

---

CC[C@@H]1COC[C@H]1O < C=C(CC)C(O)CO < CC[C@@]1(C)OC[C@H]1O < CC[C@@]1(C)O[C@@H]1CO
0, 22 ± 1, 48 ± 1, 56 ± 1

---

N#CC/C=[NH+]\O < [NH+]#CC/C=N\O < N#CC/C=N\[OH2+]
0, 12 ± 2, 84 ± 2

---

OC1(F)CPCN=C1CS < CPC/N=C(/CS)C(=O)F < OC1(F)CPCN/C1=C/S < C=N[C@@H](CS)[C@@](O)(F)C=P
0, 22 ± 3, 32 ± 3, 118 ± 3

---

N[C@@H]1C=N[C@@](Cl)(/C(F)=C/Cl)O1 < N=C/C=N\C(O)(Cl)/C(F)=C/Cl < NC1=CN2[C@](Cl)(O1)[C@]2(F)CCl < F/C(=C\Cl)[C@]1(Cl)N[C@H]2N[C@H]2O1
0, 69 ± 3, 81 ± 3, 104 ± 3